Isomers by computed energy, kcal/mol (electronic energies, gas phase; best shapes found; machine-learned potential, ±0.6 kcal/mol)

C=C1CC=C(O)C(N)N1  0.0
C[C@@]12C[C@@H]1C(=O)[C@H](N)N2  4.7
C[C@@]1(N)C[C@@H]1C(=O)C=N  11.5
C[C@@]12C[C@@H]1C(O)=C(N)N2  13.0
C[C@@]12C[C@@H]1[C@]1(O)N[C@@H]1N2  30.3
C[C@@]12C[C@@H]1[C@@]1(O)[C@H](N)N12  41.9
C[C@@]12CC1=C(O)[C@H](N)N2  46.8

CCC(=O)/C=C(/F)CCCl  0.0
CCCC(=O)/C(F)=C\CCl  6.2
CCC(O)/C=C(F)/C=C/Cl  15.7
CCC(O)/C=C(F)\C=C\Cl  17.8
CC[C@@H]1O[C@H]1/C(F)=C\CCl  29.6

C=C1CSC(=O)SS1  0.0
S=C1OCC(S)=CS1  17.3
S=C1COC(=S)SC1  17.4
C=C1COC(=S)SS1  18.0
S=C1OC=C(S)CS1  18.4
S=C1CO[C@@]2(S)S[C@@H]12  26.2

C=C(OC)N1CC[C@@H](C)[C@@H]1C  0.0
C=CC(C)CCNC(=C)OC  16.1
C=C(C)C(C)N(C)C(=C)OC  20.5

C=C1CCC(=N)S1  0.0
NC1=CCC=CS1  6.7
C#CCCC(N)=S  23.5
C#CCCC(=N)S  35.6
C#CC/C=C(/N)S  41.2
C=C=CSC(=C)N  41.7
NC1(S)C=C=CC1  74.0

C=CCO/N=C(/C=N)CC  0.0
C=CCN/C=C(\CC)N=O  7.3
C=CCC(C=N)(CC)N=O  13.0

C\C=N/C=C/C(C)=C/C  0.0
C=C(/C=C/N=C\C)CC  1.7
CC/C(C)=C1\C=NC1C  7.1
CCC#C/C=N\C(C)C  14.6
C/C=N\C=C=C(C)CC  17.1

ClC1=NCN=CS1  0.0
S=C=NC/N=C/Cl  2.8
C=NC(Cl)SC#N  13.1
C=NC(C#N)SCl  14.8
Cl/C=N/CC1=NS1  41.4

NC(=S)C[N+](=O)[O-]  0.0
NC(=S)/C=[N+](\[O-])O  5.6
N=C(S)C[N+](=O)[O-]  12.3
NC(CN=O)=S=O  16.9
C=C(N)SON=O  24.9

NC(=S)COc1ccccc1  0.0
N=C(S)COc1ccccc1  13.8
S=C1CO[C@@H]2C=CC=C[C@H]2N1  25.8